Loss of water, calculated (gas phase, no zero-point energy; products apart; closed-shell steps only)

(barrier, reaction energy; kcal/mol)
C=C1CCC(NO)=C1C | C=C1CCC(=N)C1=C.O | 39.8 ± 2.1 | -20.9 ± 0.6
CO[C@@]1(C#CN)C[C@H]1N(O)S | CO[C@@]1(C#CN)C[C@H]1N=S.O | 40.7 ± 0.8 | -14.6 ± 2.1
CCC(O)/C=C(/C)O | C/C=C/C=C(/C)O.O | 73.2 ± 0.3 | 11.8 ± 0.3
O[C@@H](CF)[C@@H]1C=C1P | F/C=C/C1C=C1P.O | 74.7 ± 0.6 | 13.6 ± 0.6
C[C@@H](O)[C@H](N)S | C/C=C(/N)S.O | 76.2 ± 0.4 | 11.9 ± 0.4
CSC(C)C(C)(C)O | C=CC(C)(C)SC.O | 89.5 ± 0.6 | 16.3 ± 0.6